[1,5] hydrogen shift, calculated (electronic energies, gas phase; closed-shell steps only; machine-learned potential)

(barrier, reaction energy; kcal/mol)
Nc1ccc(-c2ccc[nH]2)cc1>>Nc1ccc(C2=NCC=C2)cc1  48.0 ± 0.8  12.2 ± 0.8
CC(C)c1ccc[nH]1>>CC(C)C1C=CC=N1  49.3 ± 0.6  15.2 ± 0.6
COCc1ccc(C#N)[nH]1>>COCC1=NC(C#N)C=C1  54.6 ± 0.7  20.6 ± 0.7
ClCc1ccc(Cl)[nH]1>>ClCC1C=CC(Cl)=N1  50.0 ± 0.6  10.8 ± 0.6
C#CC(=N\C)/C(C)=C(/C)CC>>C=C=C(N=C)/C(C)=C(/C)CC  42.6 ± 0.8  1.9 ± 0.8
COc1ccc(OC)[nH]1>>COC1=NC(OC)C=C1  51.5 ± 0.6  2.5 ± 0.6
FCc1ccc(S)[nH]1>>FCC1=NC(S)C=C1  51.4 ± 0.6  16.8 ± 0.6
Cc1ccc(C(F)(F)F)[nH]1>>CC1C=CC(C(F)(F)F)=N1  49.8 ± 0.7  17.3 ± 0.7
Brc1ccc(-c2cccs2)[nH]1>>BrC1C=CC(c2cccs2)=N1  50.5 ± 0.8  10.4 ± 0.8
Clc1ccc(-c2ccncc2)[nH]1>>ClC1C=CC(c2ccncc2)=N1  51.4 ± 0.9  14.9 ± 0.8
FC(F)c1ccc(C2CCC2)[nH]1>>FC(F)C1=NC(C2CCC2)C=C1  51.0 ± 0.8  15.6 ± 0.8
C=C(C)c1ccc(F)[nH]1>>C=C(C)C1=NC(F)C=C1  52.0 ± 0.6  12.2 ± 0.6
C=C(F)C(N)=C(C)C>>C=C(C)/C(N)=C(\C)F  38.1 ± 0.6  -1.9 ± 0.6
COc1ccc(Cl)[nH]1>>COC1=NC(Cl)C=C1  50.2 ± 0.6  1.6 ± 0.6
N#Cc1ccc(OC(F)(F)F)[nH]1>>N#CC1C=CC(OC(F)(F)F)=N1  51.3 ± 0.8  12.5 ± 0.8
Nc1ccc[nH]1>>NC1=NCC=C1  45.5 ± 0.4  4.3 ± 0.4
CC(=O)Oc1ccc(C)[nH]1>>C=C1C=CC(OC(C)=O)N1  90.3 ± 0.7  12.5 ± 0.7
COC(=O)c1ccc(O)[nH]1>>COC(=O)C1C=CC(O)=N1  50.5 ± 0.7  11.8 ± 0.7
C=Cc1ccc(CC)[nH]1>>C=CC1C=CC(CC)=N1  50.3 ± 0.6  18.1 ± 0.6
COCc1ccc(Br)[nH]1>>COCC1=NC(Br)C=C1  52.8 ± 0.7  13.4 ± 0.6
C=C(C)C1=CC(=C)C1O>>C=C(C)C1=C(O)C(C)=C1  87.3 ± 0.4  27.0 ± 0.4
C=C(S)/C(C)=C\NC>>C/N=C/C(C)=C(\C)S  24.0 ± 0.6  -7.0 ± 0.6
C=Cc1ccc(C#N)[nH]1>>C=CC1C=CC(C#N)=N1  52.8 ± 0.6  24.1 ± 0.6
ClCc1ccc(CCl)[nH]1>>Cl/C=C1/C=CC(CCl)N1  90.6 ± 0.6  18.1 ± 0.6
COCc1ccc[nH]1>>CO/C=C1/C=CCN1  90.8 ± 0.6  20.7 ± 0.6